Calculated reaction path (gas phase, electronic energies; ±0.7 kcal/mol)

F.O=S(=O)(Cl)C=[N+]([O-])[O-] → O=[N+]([O-])CS(=O)(=O)F.[Cl-]

Start (Å)
C 0.43 0.05 0.08
S -0.80 0.43 -1.02
O -2.00 -0.31 -0.86
O -0.18 0.55 -2.30
Cl -1.38 2.42 -0.57
N 0.15 0.15 1.47
O -1.00 0.11 1.88
O 1.14 0.26 2.22
H 0.86 -1.75 -0.25
H 1.37 0.51 -0.18
F 1.18 -2.63 -0.38

Saddle point (Å), 25.1 kcal/mol above the start
C 0.60 -0.16 0.19
S -0.66 0.12 -1.06
O -1.91 -0.49 -0.85
O -0.05 0.35 -2.32
Cl -1.04 2.15 -0.42
N 0.21 0.17 1.57
O -0.90 -0.16 1.97
O 1.07 0.71 2.26
H 0.75 -1.26 0.02
H 1.45 0.46 -0.08
F 0.23 -2.10 -1.22

Product (Å), -6.8 kcal/mol from the start
C 0.39 0.18 0.10
S -0.47 -0.64 -1.19
O -1.87 -0.47 -1.15
O 0.27 -0.44 -2.38
Cl 0.13 3.26 0.11
N 0.05 -0.32 1.45
O -1.13 -0.50 1.72
O 0.98 -0.48 2.21
H 1.45 0.01 -0.06
H 0.17 1.30 0.05
F -0.20 -2.13 -0.77

Changing bonds at start, saddle and product (Å; atoms numbered as listed): S2–Cl5 2.12, 2.16, 4.15; H9–F11 0.95, 1.58, 2.79; C1–H9 1.88, 1.12, 1.08; S2–F11 3.70, 2.40, 1.58


C#CC(C)(C)/C(=C/F)C(C)C → C=C=C(C)C.CC(C)=C=CF

Start (Å)
C 0.38 -2.97 0.36
C -0.03 -1.87 0.64
C -0.54 -0.54 0.99
C -1.98 -0.70 1.51
C 0.32 0.05 2.12
C -0.43 0.35 -0.24
C -1.50 1.00 -0.69
F -1.44 1.82 -1.76
C 0.93 0.46 -0.90
C 0.91 -0.08 -2.33
C 1.48 1.89 -0.85
H 0.73 -3.94 0.11
H -1.97 -1.37 2.36
H -2.37 0.26 1.83
H -2.63 -1.12 0.74
H -0.08 1.02 2.42
H 1.36 0.17 1.81
H 0.31 -0.62 2.98
H -2.49 0.96 -0.28
H 1.61 -0.17 -0.33
H 0.26 0.52 -2.96
H 0.55 -1.11 -2.34
H 1.91 -0.06 -2.75
H 0.87 2.56 -1.45
H 2.50 1.91 -1.25
H 1.51 2.27 0.17

Saddle point (Å), 66.3 kcal/mol above the start
C 1.17 -1.95 0.12
C 0.29 -1.64 1.01
C -0.61 -0.63 1.28
C -2.08 -1.04 1.28
C -0.24 0.31 2.41
C -0.39 0.54 -0.38
C -1.43 1.35 -0.41
F -1.45 2.41 -1.27
C 0.73 0.45 -1.18
C 0.58 0.13 -2.65
C 2.02 1.10 -0.76
H 1.87 -2.77 0.04
H -2.26 -1.70 2.12
H -2.73 -0.17 1.41
H -2.35 -1.55 0.36
H -0.83 1.23 2.35
H 0.81 0.57 2.37
H -0.44 -0.16 3.37
H -2.32 1.34 0.19
H 1.17 -1.15 -0.71
H 0.44 1.06 -3.21
H -0.29 -0.50 -2.83
H 1.46 -0.37 -3.04
H 2.04 2.13 -1.13
H 2.89 0.58 -1.16
H 2.10 1.14 0.33

Product (Å), +29.1 kcal/mol from the start
C 0.64 -2.16 -0.34
C -0.02 -1.63 0.66
C -0.68 -1.09 1.66
C -2.05 -1.57 2.04
C -0.11 0.05 2.46
C -0.43 1.36 -1.15
C -1.65 1.43 -0.70
F -2.39 2.56 -0.78
C 0.80 1.21 -1.58
C 1.10 0.76 -2.98
C 1.98 1.47 -0.69
H 1.30 -3.00 -0.19
H -2.06 -1.89 3.09
H -2.77 -0.75 1.95
H -2.38 -2.40 1.42
H -0.73 0.94 2.34
H 0.91 0.29 2.15
H -0.10 -0.21 3.52
H -2.19 0.61 -0.23
H 0.53 -1.77 -1.34
H 1.69 1.51 -3.50
H 0.20 0.57 -3.55
H 1.70 -0.16 -2.95
H 2.65 2.20 -1.15
H 2.54 0.54 -0.54
H 1.67 1.84 0.29

Changing bonds at start, saddle and product (Å; atoms numbered as listed): C3–C6 1.52, 2.04, 3.74; C9–H20 1.09, 1.72, 3.00; C1–H20 3.14, 1.15, 1.08